Easiest reactions found, calculated (electronic energies, gas phase; products apart; closed-shell steps only; from a machine-learned potential)

reaction, barrier, reaction energy (eV)
Br[C@@H]1N[C@H]1c1cccs1 >> Br[CH-]/[NH+]=C/c1cccs1  1.49 ± 0.03  0.72 ± 0.03
Br[C@@H]1N[C@H]1c1cccs1 >> Br.C1=NC1c1cccs1  2.00 ± 0.03  1.12 ± 0.03
Br[C@@H]1N[C@H]1c1cccs1 >> N=C(Br)/C=C1\CC=CS1  2.87 ± 0.03  -0.05 ± 0.03
Br[C@@H]1N[C@H]1c1cccs1 >> BrC/N=C/c1cccs1  3.08 ± 0.03  -0.77 ± 0.03
Br[C@@H]1N[C@H]1c1cccs1 >> N/C(Br)=C\c1cccs1  3.53 ± 0.09  -0.79 ± 0.03
OC[C@@H]1N[C@H]1Oc1ccccc1 >> O=C1C=CC=CC1.OCC1C=N1  2.53 ± 0.04  1.94 ± 0.04
OC[C@@H]1N[C@H]1Oc1ccccc1 >> O=C1C=CC=CC1.OCC1=CN1  3.94 ± 0.04  3.33 ± 0.04
Cc1ccc([C@@H]2N[C@@H]2C(N)=O)cc1 >> Cc1ccc([C@@H]2N[C@@H]2C(=N)O)cc1  2.13 ± 0.04  0.55 ± 0.04
Cc1ccc([C@@H]2N[C@@H]2C(N)=O)cc1 >> Cc1ccc(/C=N/CC(N)=O)cc1  2.98 ± 0.04  -0.55 ± 0.04
Cc1ccc([C@@H]2N[C@@H]2C(N)=O)cc1 >> CC1=C[C@@H]2C3=C[C@H]1O[C@@]2(N)[C@H]1N[C@@H]31  3.75 ± 0.04  3.32 ± 0.04
Cc1ccc([C@@H]2N[C@@H]2C(N)=O)cc1 >> CC1=C[C@H]2OC(=N)[C@H]3N[C@H]3[C@@H]2C=C1  3.95 ± 0.04  1.94 ± 0.04
O[C@@H]1N[C@@H]1Oc1ccccc1 >> NC(C=O)Oc1ccccc1  2.36 ± 0.09  -0.77 ± 0.03
O[C@@H]1N[C@@H]1Oc1ccccc1 >> C1=NC1Oc1ccccc1.O  2.71 ± 0.03  0.92 ± 0.03
O[C@@H]1N[C@@H]1Oc1ccccc1 >> N/C(=C/O)Oc1ccccc1  2.92 ± 0.03  -0.54 ± 0.03
O[C@@H]1N[C@@H]1Oc1ccccc1 >> OC1C=N1.Oc1ccccc1  2.94 ± 0.03  1.02 ± 0.03
O[C@@H]1N[C@@H]1Oc1ccccc1 >> O/C=[NH+]\[CH-]Oc1ccccc1  2.94 ± 0.03  1.21 ± 0.03
O[C@@H]1N[C@@H]1Oc1ccccc1 >> C1=CC[C@@]2(C=C1)O[C@H]1N[C@H]1O2  3.06 ± 0.04  1.03 ± 0.03